Computed reactions and their energies (electronic energies, gas phase; reactants and products apart)

**C=C(F)C(C)(O)Br**

| product | reaction energy (eV) | kind |
|---|---|---|
| Br.C=C(F)C(C)=O | 0.37 ± 0.02 | loss of hydrogen bromide |
| C/C(O)=C(/F)CBr | -0.05 ± 0.02 | [1,3] shift of a group |
| Br.C=C(O)C(=C)F | 0.79 ± 0.02 | loss of hydrogen bromide |
| CC(=O)C(C)(F)Br | -0.54 ± 0.02 |  |
| C=C(F)C(O)CBr | 0.22 ± 0.02 |  |
| C#CC(C)(O)Br.F | 1.28 ± 0.02 | loss of hydrogen fluoride |

* * *

**CC[C@H]1C=N[C@]1(C)F**

| product | reaction energy (eV) | kind |
|---|---|---|
| CC/C=C/N=C(\C)F | -0.42 ± 0.02 | ring opening |
| C=C1N=CC1CC.F | 0.86 ± 0.02 | loss of hydrogen fluoride |
| C=C.CC1(F)C=CN1 | 1.59 ± 0.02 | loss of ethylene |
| CCC1=CN=C1C.F | 1.99 ± 0.02 | loss of hydrogen fluoride |

* * *

**O=[N+]([O-])OCc1ccc(Cl)cc1.[CH2-][S+](C)C**

| product | reaction energy (eV) | kind |
|---|---|---|
| C=O.CSC.O=NOCc1ccc(Cl)cc1 | -2.43 ± 0.05 | loss of formaldehyde |